Computed reactions, easiest found (electronic energies, gas phase; reactants and products apart; closed-shell steps only)

reactant: C=CC(N=C=O)c1ccc(F)cc1
product: O=C=N[C@@H]1[C@@H]2C[C@H]3C=C(F)C=C[C@@]312
barrier: 2.74 ± 0.10 eV
reaction energy: 1.77 ± 0.04 eV

reactant: C=CC(N=C=O)c1ccc(F)cc1
product: O=C1CCC(c2ccc(F)cc2)=N1
barrier: 2.77 ± 0.04 eV
reaction energy: -0.79 ± 0.04 eV

reactant: C=CC(CC)N=C=O
product: CC/C=C/COC#N
barrier: 1.82 ± 0.02 eV
reaction energy: 1.08 ± 0.02 eV

reactant: C=CC(CC)N=C=O
product: CC[C@@H]1[C@H]2CC(=O)N12
barrier: 2.18 ± 0.02 eV
reaction energy: 1.16 ± 0.02 eV

reactant: C=CC(CC)N=C=O
product: C=C/C=C/C.N#CO
barrier: 2.40 ± 0.03 eV
reaction energy: 1.64 ± 0.02 eV

reactant: C=CC(CC)N=C=O
product: C/C=C/N=C=O.C=C
barrier: 2.58 ± 0.02 eV
reaction energy: 1.03 ± 0.02 eV

reactant: C=CC(CC)N=C=O
product: CCC1=NC(=O)CC1
barrier: 2.71 ± 0.02 eV
reaction energy: -0.62 ± 0.02 eV

reactant: C=CC(CC)N=C=O
product: C=C=CCC.N#CO
barrier: 3.04 ± 0.02 eV
reaction energy: 2.30 ± 0.03 eV

reactant: C=CC(CC)N=C=O
product: C=C/C(CC)=N\[C]O
barrier: 3.90 ± 0.03 eV
reaction energy: 2.02 ± 0.02 eV

reactant: C/C(=C(\Cl)N=O)C(C)(C)C
product: CC(C)(C)C1(C)ON=C1Cl
barrier: 1.39 ± 0.03 eV
reaction energy: -0.40 ± 0.03 eV

reactant: C/C(=C(\Cl)N=O)C(C)(C)C
product: C=C(C)C(C)(C)/C(Cl)=N\O
barrier: 2.47 ± 0.03 eV
reaction energy: -0.48 ± 0.03 eV

reactant: C[C@@H]1N[C@]12NC(=C=O)O2
product: CC1N/C1=[NH+]\C([O-])=C=O
barrier: 1.33 ± 0.03 eV
reaction energy: 0.13 ± 0.09 eV

reactant: C[C@@H]1N[C@]12NC(=C=O)O2
product: CC1C(=N)OC(=N)C1=O
barrier: 1.85 ± 0.03 eV
reaction energy: -3.65 ± 0.03 eV

reactant: C[C@@H]1N[C@]12NC(=C=O)O2
product: C/C=[NH+]/C(=O)NC#C[O-]
barrier: 2.16 ± 0.09 eV
reaction energy: -0.77 ± 0.09 eV

reactant: C[C@@H]1N[C@]12NC(=C=O)O2
product: CC=C1NC(=O)C(=O)N1
barrier: 2.27 ± 0.03 eV
reaction energy: -4.49 ± 0.03 eV

reactant: CC1=N[C@@]2(C)CC[C@@H]1N2
product: C=C.Cc1c[nH]c(C)n1
barrier: 1.58 ± 0.03 eV
reaction energy: 0.48 ± 0.03 eV

reactant: CC1=N[C@@]2(C)CC[C@@H]1N2
product: CC(=N)C1CCC(C)=N1
barrier: 2.73 ± 0.03 eV
reaction energy: 0.03 ± 0.03 eV

reactant: CC1=N[C@@]2(C)CC[C@@H]1N2
product: CC1=N[C@@]2(C)C[CH-][C@@H]1[NH2+]2
barrier: 3.24 ± 0.03 eV
reaction energy: 2.87 ± 0.03 eV

reactant: CC1=N[C@@]2(C)CC[C@@H]1N2
product: C/C=N/C1(C)CCC=N1
barrier: 3.34 ± 0.03 eV
reaction energy: 0.36 ± 0.03 eV

reactant: CC1=N[C@@]2(C)CC[C@@H]1N2
product: CC1=NC2(C)CC[C-]1[NH2+]2
barrier: 3.66 ± 0.03 eV
reaction energy: 2.36 ± 0.03 eV

reactant: CC1=N[C@@]2(C)CC[C@@H]1N2
product: C=C1N=C(C)CCC1N
barrier: 3.69 ± 0.03 eV
reaction energy: 0.27 ± 0.03 eV

reactant: O=C1C[SiH2]CC1Br
product: C=CC(=O)C[SiH2]Br
barrier: 2.11 ± 0.02 eV
reaction energy: -0.61 ± 0.02 eV

reactant: O=C1C[SiH2]CC1Br
product: Br.O=C1C=C[SiH2]C1
barrier: 2.27 ± 0.02 eV
reaction energy: 0.66 ± 0.02 eV

reactant: O=C1C[SiH2]CC1Br
product: O=C1C[SiH2]C(Br)C1
barrier: 2.88 ± 0.02 eV
reaction energy: 0.05 ± 0.02 eV

reactant: O=C1C[SiH2]CC1Br
product: OC1=C[SiH2]CC1Br
barrier: 2.94 ± 0.02 eV
reaction energy: 0.18 ± 0.02 eV

reactant: O=C1C[SiH2]CC1Br
product: OC1=C(Br)C[SiH2]C1
barrier: 3.12 ± 0.02 eV
reaction energy: 0.19 ± 0.02 eV

reactant: O=C1C[SiH2]CC1Br
product: OC1(Br)C=C[SiH2]C1
barrier: 3.44 ± 0.02 eV
reaction energy: 0.41 ± 0.02 eV

reactant: C=CC(N=C=O)c1cccs1
product: N#COC/C=C/c1cccs1
barrier: 1.62 ± 0.03 eV
reaction energy: 0.88 ± 0.03 eV

reactant: C=CC(N=C=O)c1cccs1
product: O=C=NC1(c2cccs2)CC1
barrier: 2.68 ± 0.03 eV
reaction energy: 0.19 ± 0.03 eV

reactant: C=CC(N=C=O)c1cccs1
product: O=C1CCC(c2cccs2)=N1
barrier: 2.88 ± 0.03 eV
reaction energy: -0.84 ± 0.03 eV

reactant: C=CC(N=C=O)c1cccs1
product: C=CC1=NC(=O)[C@@H]2C=CS[C@@H]12
barrier: 3.22 ± 0.04 eV
reaction energy: 1.02 ± 0.03 eV

reactant: C=CC(N=C=O)c1cccs1
product: C#C.O=C/N=C\c1cccs1
barrier: 3.56 ± 0.03 eV
reaction energy: 2.29 ± 0.03 eV

reactant: C=CC(N=C=O)c1cccs1
product: C=C/C(N=C=O)=C1\CC=CS1
barrier: 3.77 ± 0.03 eV
reaction energy: 0.39 ± 0.03 eV

reactant: C=CC(N=C=O)c1cccs1
product: C=C/C(N=C=O)=C1/C=CCS1
barrier: 4.07 ± 0.04 eV
reaction energy: 0.23 ± 0.03 eV

reactant: CO/C(C)=C\NN
product: CO/C(C)=[C-]\N[NH3+]
barrier: 3.06 ± 0.02 eV
reaction energy: 3.04 ± 0.02 eV

reactant: NC(Cl)(OC=O)C(=O)C#CP
product: Cl.N=C(OC=O)C(=O)C#CP
barrier: 1.25 ± 0.04 eV
reaction energy: 0.63 ± 0.03 eV

reactant: NC(Cl)(OC=O)C(=O)C#CP
product: NC(Cl)(OC=O)C(O)=C=C=P
barrier: 2.12 ± 0.04 eV
reaction energy: 0.44 ± 0.03 eV

reactant: NC(Cl)(OC=O)C(=O)C#CP
product: NC(Cl)(OC=O)C(=O)C1=[PH]=C1
barrier: 2.27 ± 0.09 eV
reaction energy: 0.13 ± 0.03 eV

reactant: NC(Cl)(OC=O)C(=O)C#CP
product: N=C(Cl)OC=O.O=C=C=CP
barrier: 2.48 ± 0.03 eV
reaction energy: 1.23 ± 0.03 eV

reactant: NC(Cl)(OC=O)C(=O)C#CP
product: O=C(C#CP)[C@@]1(Cl)N[C@H](O)O1
barrier: 2.86 ± 0.03 eV
reaction energy: 0.93 ± 0.03 eV

reactant: C/C(F)=C(/C)S.NOC1=CCP1
product: CC(=S)[C@@](C)(F)[C@@]1(ON)CCP1
barrier: 0.83 ± 0.04 eV
reaction energy: -1.09 ± 0.04 eV

reactant: C/C(F)=C(/C)S.NOC1=CCP1
product: C[C@@H](S)[C@@](C)(F)[C@@H]1CP=C1ON
barrier: 1.02 ± 0.04 eV
reaction energy: -1.32 ± 0.04 eV

reactant: C/C(F)=C(/C)S.NOC1=CCP1
product: CC(=S)[C@@](C)(F)[C@H]1CP[C@@H]1ON
barrier: 1.09 ± 0.04 eV
reaction energy: -1.18 ± 0.04 eV

reactant: CC1=C=NCN1.NC1(Cl)C=CC1
product: C[C@@]1(Cl)NCN=C1[C@@H]1C=C(N)C1
barrier: 0.23 ± 0.04 eV
reaction energy: -3.53 ± 0.04 eV

reactant: C=NCC(=C=N)C#N
product: N#CC12CN1CC2=N
barrier: 1.71 ± 0.02 eV
reaction energy: 0.42 ± 0.02 eV

reactant: C=NCC(=C=N)C#N
product: C#N.C=C(C#N)C=N
barrier: 2.01 ± 0.02 eV
reaction energy: -0.26 ± 0.02 eV

reactant: C=NCC(=C=N)C#N
product: C=NCN=C=C=C=N
barrier: 2.18 ± 0.02 eV
reaction energy: 1.27 ± 0.02 eV

reactant: C=NCC(=C=N)C#N
product: C=NCC1(C#N)C=N1
barrier: 2.75 ± 0.02 eV
reaction energy: 0.80 ± 0.02 eV